Isomers by computed energy, kJ/mol (electronic energies, gas phase; best shapes found; ±3 kJ/mol)

isomer,energy
CS(=O)CSCC(=O)O,0
CS(=O)CSC=C(O)O,56
[CH2-][S+](O)CSCC(=O)O,126

isomer,energy
CNC(SS)C(=O)/C(Cl)=C\N,0
CNC(SS)/C(O)=C(\Cl)C=N,36
CNC1S(=S)C1(O)C(Cl)C=N,97

isomer,energy
O=C1SCCCC=C1Cl,0
C=CC/C=C(/Cl)C(=O)S,54
S=C1OCCCC=C1Cl,55
SC1=C(Cl)C=CCCO1,63
C=CC/C=C(/Cl)C(O)=S,73
O=CCCCC(Cl)=C=S,94
S[C@@]12OCC[C@@H]1C=C2Cl,98
C=COC(=S)C(Cl)C=C,113
OCC/C=C\C(Cl)=C=S,143
ClC1=C2OCCCC1S2,203

isomer,energy
CC1CC/C(=C/O)C1=N,0
C=C(C)C(=N)C(C)C=O,82
C=C1COCC(C)C1=N,89
C=C(C)C(=N)C(=C)CO,120
C=C(C)C1=NC1(C)CO,193

isomer,energy
C/C=C(\CO)N(C)C,0
CC/C(COC)=N/C,7
C/C=C(\COC)NC,9
C/[C-]=C(\COC)[NH2+]C,276

isomer,energy
NC1CCC1=O,0
C=C(N)C(=C)O,7
CCC(N)=C=O,28
NC1=C(O)CC1,49
CCC(O)=C=N,76

isomer,energy
O=CN1COC=C1S,0
O/C=N/COC=C=S,123
O=C[NH+]1COC=C1[S-],141
SC1=COCC2ON12,237

isomer,energy
CC1=C[C@@]2(C)NCS[C@H]2C1,0
CC1=C[C@@H](C)C[C@@H]1SC=N,41
C=C(C)CC1SCN=C1C,50
CC1=CC(SCN)C(C)=C1,64
C[C@]12C[C@@H]3SCN1[C@]3(C)C2,65
C[C@H]1C[C@@H]2SCN3[C@H]1[C@]23C,69
C=N[C@]1(C)C=C(C)C[C@@H]1S,82

isomer,energy
NC1Oc2ccsc2O1,0
C=CC(=O)C(=S)OC=N,58
C=C=C1OC(N)OC1=S,87
C=C=C(OC=N)C(O)=S,122
C=C=C(O)C(=S)OC=N,140
C#CC1=C(S)OC(N)O1,151

isomer,energy
CC(F)(CC(N)=S)SCO,0
C[C@@]1(F)C[C@](N)(S)OCS1,21
C[C@@]1(F)C[C@]([NH3+])([S-])OCS1,110